Computed activation energies (gas phase, electronic energies; relative to separate molecules; from a machine-learned potential, ±0.5 kcal/mol)

product, barrier (kcal/mol)

# C#[N+][O-].C=CC=O
O=CC1CC=NO1	10.1
O=CC1C=NOC1	13.4
C=CC1OC=NO1	15.5
C=CC=O.[C-]#[N+]O	40.7